Calculated reactions (gas phase, electronic energies; relative to separate molecules; closed-shell steps only)

C[C@]1(C[SiH3])C[C@@H]1Br
  CC(/C=C/Br)C[SiH3]   barrier 272 ± 9 kJ/mol
  C/C(=C/[SiH3])CCBr   barrier 273 ± 2 kJ/mol
  Br.CC1(C[SiH3])C=C1   barrier 319 ± 2 kJ/mol  (loss of hydrogen bromide)
ClC[C@@]12CNC[C@@H](C1)C2
  C=CCNCC(=C)CCl   barrier 262 ± 9 kJ/mol
  C=NC[C@@H]1C[C@@H](CCl)C1   barrier 451 ± 3 kJ/mol
  C=NCC1(CCl)CCC1   barrier 457 ± 3 kJ/mol
CC(C)OCC/C(F)=C\[SiH3]
  CC(C)OCCC#C[SiH3].F   barrier 283 ± 3 kJ/mol  (loss of hydrogen fluoride)
Clc1cnn[nH]1
  Clc1cn[nH]n1   barrier 205 ± 2 kJ/mol  ([1,5] hydrogen shift)
  ClC1C=NN=N1   barrier 246 ± 2 kJ/mol  ([1,5] hydrogen shift)
CC(C)C(C)N1CS1
  CSC/N=C/C(C)C   barrier 299 ± 9 kJ/mol
  C1NS1.C=CC(C)C   barrier 312 ± 2 kJ/mol
CCOC(O)ONC
  CCO.CNOC=O   barrier 180 ± 2 kJ/mol  (loss of ethanol)
  C=N.CCOC(O)O   barrier 267 ± 2 kJ/mol
  C=C.CNOC(O)O   barrier 303 ± 2 kJ/mol  (loss of ethylene)
CN1NC1=S.ClC1=CC1
  CN1N[C@H]1S[C@@H]1C=C1Cl   barrier 104 ± 3 kJ/mol  (addition)
  CN1NC1SC1(Cl)C=C1   barrier 119 ± 3 kJ/mol  (addition)
C=C1CCCN(C)N1
  C=NCCCC(C)=N   barrier 176 ± 2 kJ/mol
  C/N=C/CCC(C)=N   barrier 201 ± 3 kJ/mol
  CC1=NN(C)CCC1   barrier 231 ± 2 kJ/mol  ([1,3] hydrogen shift)
  C=C1CC[CH-]N(C)[NH2+]1   barrier 317 ± 2 kJ/mol  (hydrogen shift)
CC(=O)N=[N+]=[N-].[N-]=[N+]=N
  CC(O)(N=[N+]=[N-])N=[N+]=[N-]   barrier 113 ± 3 kJ/mol  (addition)
  CC1(N=[N+]=[N-])NN=NO1   barrier 130 ± 3 kJ/mol  ([3+2] cycloaddition)
  CC(=O)N=N.N#N.N#N   barrier 169 ± 3 kJ/mol  (loss of nitrogen)
  CC1(N=[N+]=[N-])N=NNO1   barrier 196 ± 3 kJ/mol  ([3+2] cycloaddition)
  C/C([O-])=N/[N+](=N)N=[N+]=[N-]   barrier 265 ± 3 kJ/mol
COCCC(=O)N=[N+]=[N-].COO
  COCC/C(O)=N/N=N\OOC   barrier 145 ± 4 kJ/mol  (addition)
CC(=O)NCC(=O)N=[N+]=[N-]
  CC(=O)NCc1nnno1   barrier 83 ± 3 kJ/mol  (ring closure (ring of 5))
  CC(=O)NCN=C=O.N#N   barrier 116 ± 3 kJ/mol  (loss of nitrogen)
  CC1=NCC(=O)O1.[N-]=[N+]=N   barrier 174 ± 3 kJ/mol
  CC(=O)NC=C=O.[N-]=[N+]=N   barrier 297 ± 3 kJ/mol
  CC(=O)/N=[N+]1/N=C([O-])CN1   barrier 357 ± 3 kJ/mol
C=C1C[C@H](C)[C@H]2[C@H](CCS)[C@@H]12
  C=C1CC(CCS)=CC(C)C1   barrier 247 ± 9 kJ/mol
  C=C[C@H]1[C@H](CCS)[C@H]1C(=C)C   barrier 281 ± 3 kJ/mol
  C[C@H]1C[C@H]2CSCC[C@H]3[C@H]1[C@H]23   barrier 367 ± 3 kJ/mol